Calculated relative energies of isomers, eV (gas phase, electronic energies; best shapes found)

C=C(C)/C(=C/N)C(=O)F  0.00
CC1=C(C(=O)F)C(N)C1  0.68 ± 0.03
C=C(C)/C(C=N)=C(/O)F  0.73 ± 0.03
C=C(C)C1(C(=O)F)CN1  1.05 ± 0.03

N=C1CCCC(=O)O1  0.00
NC1=CCCC(=O)O1  0.27 ± 0.02
NC(=O)C1CCC1=O  0.36 ± 0.02
NC(=O)CCC=C=O  0.53 ± 0.02
NC(=O)/C=C\CC=O  0.56 ± 0.02
N=C=CCCC(=O)O  0.93 ± 0.02

N=C1COC(=O)N=N1  0.00
C=C1N=NC(=O)ON1  1.48 ± 0.02
C=C1N=NC2(O)ON12  1.77 ± 0.02
C=C(N=O)NN=C=O  1.80 ± 0.02
O=C1ONC2=NN1C2  4.27 ± 0.03

CC#CC1=COCCC1  0.00
CC#CC1=CCCOC1  0.19 ± 0.02
C=C=CC(=C)CCC=O  0.33 ± 0.02
CC#C[C@]12COC[C@H]1C2  0.60 ± 0.02
C=C=C=C1CCCOC1  0.75 ± 0.02
C=C=C=C(CO)CC=C  1.29 ± 0.02

FC#C/C=C/CF  0.00
FC#CC/C=C/F  0.09 ± 0.02
FC#C[C@H]1C[C@@H]1F  0.40 ± 0.02

O=C1C=C(C([O-])CF)C(=O)O1  0.00
O=C(F)/C=C(\C(=O)[O-])C1CO1  0.05 ± 0.03
O=C1C=C([C@H]2CO2)[C@@]([O-])(F)O1  0.12 ± 0.03
O=C1OC([O-])=C[C@]1(F)[C@H]1CO1  0.21 ± 0.03
O=C(F)OC(=O)C=C=CC[O-]  1.67 ± 0.03